Calculated start, saddle point and product (gas phase, no zero-point energy; from a machine-learned potential, ±0.014 eV)

C=C(C)C1=CC1.C[O-] → C=C(C)C1(OC)[CH-]C1 (addition)

Reactant (Å):
C -1.71 -0.52 0.68
C -0.68 -0.58 -0.13
C -1.80 0.31 -0.58
C 0.60 -1.14 -0.51
C 1.35 -0.42 -1.59
C 1.05 -2.26 0.07
H -2.14 -0.71 1.64
H -1.63 1.38 -0.53
H -2.46 -0.03 -1.38
H 0.73 -0.34 -2.49
H 2.27 -0.95 -1.84
H 1.55 0.59 -1.22
H 0.49 -2.75 0.86
H 2.01 -2.68 -0.21
C 0.10 2.13 1.41
O 0.77 1.57 0.37
H -0.78 1.52 1.75
H -0.33 3.14 1.20
H 0.72 2.27 2.33

Transition state (Å), 0.15 eV above it:
C -1.59 -0.54 0.73
C -0.45 -0.26 0.05
C -1.74 0.26 -0.53
C 0.70 -0.99 -0.50
C 1.47 -0.32 -1.60
C 1.02 -2.21 -0.04
H -1.99 -0.53 1.73
H -1.84 1.35 -0.52
H -2.20 -0.21 -1.40
H 0.80 -0.13 -2.44
H 2.29 -0.95 -1.94
H 1.84 0.64 -1.24
H 0.43 -2.67 0.74
H 1.88 -2.75 -0.44
C -0.11 1.98 1.46
O 0.55 1.27 0.49
H -1.05 1.48 1.77
H -0.40 3.00 1.12
H 0.49 2.11 2.38

Product (Å), at -0.24 eV:
C -1.37 -0.81 1.02
C -0.26 -0.17 0.31
C -1.64 -0.03 -0.28
C 0.77 -0.95 -0.45
C 1.73 -0.16 -1.30
C 0.77 -2.29 -0.44
H -1.69 -0.23 1.89
H -2.07 0.97 -0.28
H -1.87 -0.59 -1.19
H 1.17 0.54 -1.93
H 2.31 -0.82 -1.93
H 2.39 0.44 -0.68
H 0.04 -2.81 0.17
H 1.47 -2.84 -1.05
C -0.37 2.09 1.21
O 0.44 1.04 0.76
H -1.22 1.73 1.80
H -0.76 2.69 0.37
H 0.25 2.73 1.83

Changing bonds at start, saddle and product (Å; atoms numbered as listed): C2–O16 2.64, 1.88, 1.46